Loss of chloromethane: 12 computed examples (electronic energies, gas phase; products apart; closed-shell steps only; machine-learned potential)

(reaction energy, barrier; eV)
N#CC(O)(O)CCl>>CCl.N#CC(=O)O  0.15 ± 0.02  3.80 ± 0.02
CC(O)(O)CCl>>CC(=O)O.CCl  -0.01 ± 0.02  3.42 ± 0.02
OC(O)CCl>>CCl.O=CO  0.08 ± 0.02  3.57 ± 0.02
C=C(C)C(O)(O)CCl>>C=C(C)C(=O)O.CCl  -0.11 ± 0.02  3.30 ± 0.02
O=N[C@H](Cl)[C@H]1CC[C@H]1CCl>>CCl.O=N[C@H](Cl)[C@@H]1C=CC1  1.25 ± 0.03  4.10 ± 0.09
C/C(N)=C(\CF)C(C)(N)CCl>>CC(=N)/C(CF)=C(/C)N.CCl  0.46 ± 0.03  3.54 ± 0.03
CO[C@](Cl)(CF)[C@@H](C)Cl>>CC(Cl)C(=O)CF.CCl  0.23 ± 0.03  3.34 ± 0.03
OC(O)(CCl)CC1CO1>>CCl.O=C(O)CC1CO1  0.09 ± 0.03  3.55 ± 0.03
OCC(O)(O)CCl>>CCl.O=C(O)CO  0.07 ± 0.02  3.65 ± 0.02
OC(O)(CCl)C(F)F>>CCl.O=C(O)C(F)F  0.29 ± 0.02  3.61 ± 0.02
OC(O)(CCl)c1ccncc1>>CCl.O=C(O)c1ccncc1  -0.03 ± 0.03  3.43 ± 0.03
CC(C)(C)C(O)(O)CCl>>CC(C)(C)C(=O)O.CCl  -0.06 ± 0.03  3.43 ± 0.03